Loss of water, calculated (electronic energies, gas phase; products apart, ions in contact; closed-shell steps only)

reaction energy in kcal/mol
OCC(Br)=C(O)O → C=C(Br)C(=O)O.O: -7.8 ± 0.5
CCC(O)/C(C)=C(/C)S → CC/C=C(\C)C(C)=S.O: 6.9 ± 0.6
CNN(O)COC → C/N=N\COC.O: -13.0 ± 0.5
CC(O)=[SH+] → CC#[S+].O: 13.3 ± 0.3
C/C(=C\NO)C(N)(O)Br → C=C(C=N)C(N)(O)Br.O: -20.9 ± 0.6
C=C1PC1O → C=C1C=P1.O: 12.7 ± 0.3
OCC(Br)=C(O)O → O.O=C=C(Br)CO: 20.1 ± 0.5
CO/C(CC(F)F)=N/CO → C=N/C(=C/C(F)F)OC.O: 26.0 ± 0.7
NC1=C(CO)C(O)(F)CN1 → NC1=NCC(F)=C1CO.O: 11.1 ± 0.7
CO/C(C)=N/CO → C=NC(=C)OC.O: 23.5 ± 0.5
CC(C)C1NCCN1O → CC(C)C1N=CCN1.O: -26.2 ± 0.6
CN[C@H](N)S[C@H](N)O → CNC(N)SC=N.O: 13.3 ± 0.6
CO/C(CC(F)F)=N/CO → C=N/C(=C\C(F)F)OC.O: 21.9 ± 0.7
N#CC1(F)N=C=CCN1O → N#CC1(F)N=C=CC=N1.O: -26.6 ± 0.7
C/C(F)=C(\O)P → CC(F)=C=P.O: 21.7 ± 0.4
CO/C(CCO)=N/CCCO → C=C/C(=N\CCCO)OC.O: 11.5 ± 0.8
CN(O)C(=S)C([SiH3])(S)Cl → C=NC(=S)C([SiH3])(S)Cl.O: -12.6 ± 0.7
CCC(=N)C(N)CO → C=C(N)C(=N)CC.O: 5.3 ± 0.6
OCCC1([SiH3])CCSC1 → C=CC1([SiH3])CCSC1.O: 10.5 ± 0.6
C=C=C(OC(=N)O)C(C)(C)O → C=C=C(OC(=N)O)C(=C)C.O: 12.3 ± 0.8
CC(C)(O)C(O)(CNO)N=O → CC(C)(O)C(/C=N/O)=N/O.O: -13.0 ± 0.8
COCC(O)(Cl)CN → COC/C(Cl)=C/N.O: 13.2 ± 0.6
CO/C(CO)=N/CCN → C=C(/N=C\CN)OC.O: 23.1 ± 0.6
CO/C(CO)=N\CP(C)C → C=C(/N=C/P(C)C)OC.O: 13.7 ± 0.7